Lowest calculated barriers found (gas phase, no zero-point energy)

Reactant: C[C@H]1N2O[C@@]12N
Product: C/C=N/C(N)=O
Barrier: 42 ± 2 kJ/mol
Reaction energy: -374 ± 2 kJ/mol

Reactant: C[C@H]1N2O[C@@]12N
Product: C/C=C(/N)N=O
Barrier: 103 ± 9 kJ/mol
Reaction energy: -97 ± 2 kJ/mol